Lowest calculated barriers found (gas phase, no zero-point energy; products apart, ions in contact; closed-shell steps only)

{"reactant": "CC(C)(N)C(S)Cl", "reactions_kj_mol": [{"product": "CC(C)(N)C=S.Cl", "barrier": 169, "reaction_energy": 65, "error": 2, "type": "loss of hydrogen chloride"}, {"product": "CC(=[NH2+])C(C)S.[Cl-]", "barrier": 234, "reaction_energy": 1, "error": 2, "type": "loss of chloride"}, {"product": "CC(C)([NH3+])[C-](S)Cl", "barrier": 251, "reaction_energy": 225, "error": 2, "type": "[1,3] hydrogen shift"}, {"product": "C=C(C)C(S)Cl.N", "barrier": 299, "reaction_energy": 79, "error": 2, "type": "loss of ammonia"}, {"product": "CC(C)=N.SCCl", "barrier": 303, "reaction_energy": 81, "error": 2}, {"product": "CC(C)N.S=CCl", "barrier": 306, "reaction_energy": 105, "error": 2}, {"product": "CC(C)(N)C(=S)Cl.[H][H]", "barrier": 352, "reaction_energy": 129, "error": 2, "type": "loss of hydrogen"}]}

---

{"reactant": "C=C(C)O/C(C)=C(/C=S)CN", "reactions_kj_mol": [{"product": "C=CC.CC(=O)/C(C=S)=C\\N", "barrier": 236, "reaction_energy": -46, "error": 3, "type": "loss of propene"}, {"product": "C=C=C.CC(=O)C(C=S)CN", "barrier": 247, "reaction_energy": 107, "error": 3}, {"product": "CC1=C(C=S)C(N)C(C)(C)O1", "barrier": 329, "reaction_energy": -132, "error": 4}, {"product": "C=C(C)O/C(C)=C/C=S.C=N", "barrier": 436, "reaction_energy": 87, "error": 3}]}

---

{"reactant": "C=NC(CC)CCC", "reactions_kj_mol": [{"product": "C=CC.CC/C=N/C", "barrier": 236, "reaction_energy": 94, "error": 2, "type": "loss of propene"}, {"product": "C=C.CCC/C=N/C", "barrier": 237, "reaction_energy": 105, "error": 2, "type": "loss of ethylene"}, {"product": "C=[NH+][C-](CC)CCC", "barrier": 298, "reaction_energy": 129, "error": 2, "type": "[1,2] hydrogen shift"}, {"product": "C#N.CCCCCC", "barrier": 329, "reaction_energy": 16, "error": 9, "type": "loss of hydrogen cyanide"}, {"product": "CCC1CCCCN1", "barrier": 396, "reaction_energy": -65, "error": 2}]}

---

{"reactant": "CC12NCON1S2", "reactions_kj_mol": [{"product": "C/C(=N\\S)NC=O", "barrier": 151, "reaction_energy": -219, "error": 2}, {"product": "CC1=NCON1S", "barrier": 209, "reaction_energy": -21, "error": 2}, {"product": "CN1OCNC1=S", "barrier": 223, "reaction_energy": -83, "error": 9}, {"product": "C=C1NCONS1", "barrier": 298, "reaction_energy": 33, "error": 2}]}

---

{"reactant": "C=C(CC1NN1C)OP", "reactions_kj_mol": [{"product": "C/C(CC1NN1C)=[O+]\\[PH-]", "barrier": 172, "reaction_energy": 105, "error": 3, "type": "[1,4] hydrogen shift"}, {"product": "C=NC(N)CC(=C)OP", "barrier": 251, "reaction_energy": -121, "error": 9}, {"product": "C=C(/C=C\\NNC)OP", "barrier": 261, "reaction_energy": -37, "error": 3}, {"product": "C=C(/C=C/N(C)N)OP", "barrier": 308, "reaction_energy": -43, "error": 3}]}

---

{"reactant": "C=CC1=C[C@H](O)C(C)(C)[C@H]1F", "reactions_kj_mol": [{"product": "CC1(C)[C@@H](F)C2=CC[C@@H]2[C@@H]1O", "barrier": 218, "reaction_energy": 103, "error": 3, "type": "ring closure (ring of 4)"}, {"product": "C=CC1=C(F)C(C)(C)C=C1.O", "barrier": 280, "reaction_energy": 45, "error": 3, "type": "loss of water"}, {"product": "C=C[C@H]1[C@@H]2O[C@@H]2C(C)(C)[C@H]1F", "barrier": 309, "reaction_energy": 62, "error": 3}, {"product": "C/C=C1\\[C@@H]2O[C@@H]2C(C)(C)[C@H]1F", "barrier": 320, "reaction_energy": 45, "error": 3}, {"product": "C=CC(=C)C(F)C(C)(C)C=O", "barrier": 442, "reaction_energy": 45, "error": 9}]}